Isomers by computed energy, kJ/mol (electronic energies, gas phase; best shapes found; ±2 kJ/mol)

CNC1=CCC(O)S1 < CNC(=S)/C=C\CO < C/N=C1\SC1CCO < C/N=C(S)\C=C/CO < C=C/C=C(/NC)SO < CN/C(S)=C/C1CO1
0, 14, 75, 82, 113, 135